Isomers, calculated energies in eV (gas phase, no zero-point energy; best shapes found)

O=C/C=C/CCO < O=C/C=C\CCO < O=CC/C=C/CO < C=COCCC=O < O=CCC1CCO1 < O/C=C\C1CCO1
0.00, 0.06 ± 0.01, 0.18 ± 0.01, 0.37 ± 0.01, 0.51 ± 0.01, 0.89 ± 0.01

N=C1C[C@H](CN)[C@H](Br)N1 ≈ NCC1(Br)CN=C(N)C1 < N=C1CC(Br)(CN)CN1 < NCC1(Br)C=C(N)NC1 < N[C@@]12C[C@@](Br)(CN1)CN2 < CC(Br)(CN)CNC#N < C=NC(=N)CC(Br)CN
0.00, 0.00, 0.13 ± 0.03, 0.36 ± 0.03, 0.38 ± 0.03, 0.58 ± 0.03, 1.03 ± 0.03

O=CN1COCC1S < COCN(C=O)C=S < C=NC(S)COC=O < O=CNCOCC=S < O/C=N\CO/C=C\S < O/C=N/COCC=S < O/C=N\COCC=S
0.00, 0.28 ± 0.02, 0.38 ± 0.02, 0.50 ± 0.02, 0.92 ± 0.02, 1.04 ± 0.02, 1.06 ± 0.03

CC1CC(C=O)=C(C(=O)Br)S1 < CC(C)C(=C=O)C(=S)C(=O)Br < C[C@H]1C[C@](C=C=O)(C(=O)Br)S1 < CC(C)SC(=C=C=O)C(=O)Br < CC(C)OC#CC(=S)C(=O)Br
0.00, 0.66 ± 0.03, 0.79 ± 0.03, 1.38 ± 0.03, 2.43 ± 0.03

CC1=NCC[C@H]1[C@@H](N)Cl < C/N=C(\C)C/C=C(/N)Cl < C=C(/C(C)=N\C)C(N)Cl < C=N[C@]1(C)C[C@H]1[C@@H](N)Cl < C[C@@]12C[C@H]1[C@H](Cl)NCN2
0.00, 1.02 ± 0.03, 1.07 ± 0.03, 1.44 ± 0.03, 2.56 ± 0.03

CC[NH+]1[BH2-]C(N)C(C)C1(C)F < CC[NH+]([BH2-]C=N)C(C)(F)CC < [BH3-][NH+](CC)C(C)(F)C(C)C=N
0.00, 0.50 ± 0.03, 1.16 ± 0.03

C#C/C=C1/OCC1OC < CC=C=C[C@]12OC[C@H]1O2 < C#C[C@H]1[C@@H]2OC[C@]12OC
0.00, 0.23 ± 0.02, 0.89 ± 0.02

C=C(/C=N/C)NCF < C/N=C/C(C)=N\CF < C/N=C/[C-](C)/[NH+]=C/F
0.00, 0.22 ± 0.02, 1.43 ± 0.02

CCCC(C)C(N)=O < CCCCCC(N)=O < C[C@H]1CCC[C@@]1(N)O < CCCCCC(=N)O
0.00, 0.07 ± 0.02, 0.53 ± 0.02, 0.55 ± 0.02

C[C@H]1NC=C[C@@H](C)N1 < C/C=N/C(C)CC=N < C/C=N/C(C)/C=C\N
0.00, 0.39 ± 0.02, 0.43 ± 0.02